Calculated relative energies of isomers, kcal/mol (gas phase, electronic energies; best shapes found; ±0.6 kcal/mol)

NC(CCl)N=C=O  0.0
NC1CN=C(Cl)O1  10.5
NC1COC(Cl)=N1  14.2
NC1CN1C(=O)Cl  22.9
N/C=C/N=C(\O)Cl  24.0
O[C@@]1(Cl)N[C@@H]2CN21  52.0

C=C(C)C(F)C(C)=O  0.0
C=C1OC[C@@H](C)[C@H]1F  3.3
CC1=C(F)C(C)OC1  5.4
CC(=O)[C@@]1(F)C[C@H]1C  5.6
C=C1CO[C@@H](C)[C@@H]1F  8.0
C=C(C)/C(F)=C(/C)O  9.5
C=C(C)C(F)C(=C)O  11.2

C/C=C1\SCNC1=S  0.0
CCc1sc[nH+]c1[S-]  4.7
C/C=C1\SCN=C1S  5.6
C=CC(=S)C(=S)NC  15.7
C=CC1=C(S)NCS1  19.0
C=NC(=S)/C(S)=C/C  25.9
C/C=C(/C=S)SC=N  26.4
C=CC1=C([S-])NC[SH+]1  50.1

NC(=O)OC(=O)O  0.0
NC(=O)C(=O)OO  72.6
NC(=O)C1(O)OO1  84.2
N=C(O)C1(O)OO1  100.5
NC(=O)/C(O)=[O+]\[O-]  103.6